Calculated relative energies of isomers, eV (electronic energies, gas phase; best shapes found; ±0.018 eV)

CC(NC=O)N(C)C  0.00
C/C=N/OCN(C)C  2.14
CC(N(C)C)N1CO1  2.91
CC1N([O-])C[N+]1(C)C  4.70

---

C/C(O)=C/C#[NH+]  0.00
CC(=O)CC#[NH+]  0.35
CC(=[OH+])CC#N  0.49
C=C(O)CC#[NH+]  0.72
C=C([OH2+])CC#N  1.58

---

CC(=N)P(C)C  0.00
C=C(N)P(C)C  0.14
CP1CC1(C)N  0.35

---

CC1CCOC(=O)O1  0.00
CC(=O)CCOC=O  0.23
C/C(O)=C/COC=O  0.66
C/C(O)=C\COC=O  0.72
C=C(O)CCOC=O  0.73
O=CCC(=O)CCO  0.81
CC1=CCOC(O)O1  0.83

---

C#CC(C)OC(C)=O  0.00
CC=C=COC(C)=O  0.04
C#CC(C)OC(=C)O  1.18
CC1=C=CC(C)(O)O1  1.72

---

CC(C)C1(F)CCNC1  0.00
C=NCC(C)(F)C(C)C  0.48
C=NCCC(F)C(C)C  0.58